Easiest calculated reactions found for CC(=O)C1=CC1, by partner (electronic energies, gas phase; relative to separate molecules)

vinyl alcohol: CC(=O)[C@@H]1C[C@H]1CC=O, barrier 13.2 ± 0.4 kcal/mol, ΔE -61.4 ± 0.4 kcal/mol
hydrogen chloride: C/C(O)=C1/CC1Cl, barrier 25.9 ± 0.5 kcal/mol, ΔE -22.7 ± 0.5 kcal/mol
water: C/C(O)=C1\CC1O, barrier 25.9 ± 0.3 kcal/mol, ΔE -16.3 ± 0.3 kcal/mol
furan: CC(=O)[C@@]12C[C@@H]1[C@@H]1C=C[C@H]2O1, barrier 10.1 ± 0.4 kcal/mol, ΔE -33.1 ± 0.5 kcal/mol
hydrogen cyanide: CC1=C2CC2N=CO1, barrier 39.6 ± 0.6 kcal/mol, ΔE -14.2 ± 0.6 kcal/mol
methylenetrimethylphosphorane: C=P(C)(C)CC1(C(C)=O)CC1, barrier 16.3 ± 0.8 kcal/mol, ΔE -52.0 ± 0.8 kcal/mol
hydroxylamine: CC(O)(NO)C1=CC1, barrier 30.4 ± 0.6 kcal/mol, ΔE -11.8 ± 0.6 kcal/mol
pyrrole: CC(=O)[C@@]12C[C@@H]1[C@@H]1C=C[C@H]2N1, barrier 13.2 ± 0.8 kcal/mol, ΔE -26.0 ± 0.8 kcal/mol
hydrogen bromide: CC(O)(Br)C1=CC1, barrier 14.8 ± 0.5 kcal/mol, ΔE -9.5 ± 0.5 kcal/mol